Calculated relative energies of isomers, kcal/mol (gas phase, electronic energies; best shapes found; from a machine-learned potential)

C=CC1=NC12CCC=C2Cl < C=C=C=NC1=C(Cl)CCC1 < ClC1CCC/C1=N/C1=C=C1 < C=C1[C]N=C2CCCC12Cl
0.0, 6.9 ± 0.7, 35.7 ± 0.7, 35.8 ± 2.1

COC([O-])c1ccc(C#N)cc1 < COC1C=C(C#N)C=C/C1=C\[O-] < COC1(C=O)C=C[C-](C#N)C=C1
0.0, 5.0 ± 0.8, 14.4 ± 0.8

CC(C)(C)C(=C=O)C#N < CC1(C)CC(C=C=O)=N1 < CC(C)(C)N=C=C=C=O < CC(=C=C=O)N=C(C)C < CC(=C=O)C1=NC1(C)C
0.0, 18.4 ± 0.6, 18.6 ± 0.6, 25.4 ± 0.6, 33.1 ± 0.7

C=C(CC)C1=CCNO1 < C=C(CC)C1=C(C)NO1 < C=C=C(ON)C(=C)CC
0.0, 16.7 ± 0.6, 29.7 ± 0.6